Computed barriers for different R in [R]C(Br)CO (loss of hydrogen) (electronic energies, gas phase; products apart; closed-shell steps only; lowest routes found; ±1.6 kJ/mol)

R = methylthio: CSC(Br)CO → CSC(Br)C=O.[H][H]

| R | barrier (kJ/mol) | reaction energy (kJ/mol) |
|---|---|---|
| dimethylphosphino | 400 | +115 |
| H | 393 | +118 |
| methylthio | 404 | +120 |
| amino | 395 | +119 |
| trifluoromethyl | 417 | +126 |
| 2-hydroxyethyl | 410 | +115 |
| fluoro | 411 | +129 |
| methyl | 402 | +115 |